Computed reactions, easiest found (electronic energies, gas phase; reactants and products apart; closed-shell steps only)

reaction, reaction energy, barrier (kcal/mol)
C=CCC1(Cl)CC(Br)=C1C=O>>C=CC/C(Cl)=C(/C=O)C(=C)Br,-2 ± 1,35 ± 1
C=CCC1(Cl)CC(Br)=C1C=O>>Cl[C@]12C[C@@H]3COC=C1[C@]3(Br)C2,16 ± 1,51 ± 1
C=CCC1(Cl)CC(Br)=C1C=O>>C[C@H]1C[C@]2(Cl)C[C@@]1(Br)C2=C=O,-6 ± 1,56 ± 1
C=CCC1(Cl)CC(Br)=C1C=O>>ClC12C=CCOCC1=C(Br)C2,3 ± 1,76 ± 1
C=CCC1(Cl)CC(Br)=C1C=O>>C=CCC1(Cl)C=C(Br)/C1=C\O,10 ± 1,84 ± 1
CO[C@H]1CC[C@]1(Cl)C#CO>>COC1CCC1=C=C=O.Cl,0 ± 1,43 ± 1
CO[C@H]1CC[C@]1(Cl)C#CO>>COC1CCC(Cl)=C1[C]O,-3 ± 1,54 ± 1
CO[C@H]1CC[C@]1(Cl)C#CO>>CO[C@H]1CC[C@]1(Cl)C=C=O,-31 ± 1,61 ± 1
CNS[C@](Br)(N=O)[C@@](C)(F)S>>CNSC1(Br)[NH+]([O-])SC1(C)F,14 ± 1,28 ± 1
CNS[C@](Br)(N=O)[C@@](C)(F)S>>CC(F)(S)/C(Br)=N/O.CN=S,15 ± 2,34 ± 1
CNS[C@](Br)(N=O)[C@@](C)(F)S>>CC(F)=S.CNS/C(Br)=N\O,-2 ± 1,35 ± 2
CNS[C@](Br)(N=O)[C@@](C)(F)S>>CNS[C@@](S)(N=O)[C@](C)(F)Br,-2 ± 1,43 ± 1
CNS[C@](Br)(N=O)[C@@](C)(F)S>>C=C(F)S.CNS/C(Br)=N/O,8 ± 1,48 ± 1
CNS[C@](Br)(N=O)[C@@](C)(F)S>>CNSC(Br)(N=O)C(C)=S.F,9 ± 1,49 ± 1
C[C@H](O)N(C)[C@H]1CO1>>CC(O)N(C)CC=O,-16 ± 1,37 ± 1
C[C@H](O)N(C)[C@H]1CO1>>CC=O.CNC1CO1,14 ± 1,44 ± 1
C[C@H](O)N(C)[C@H]1CO1>>CC(O)N(C)/C=C/O,-8 ± 1,59 ± 1
C[C@H](O)N(C)[C@H]1CO1>>C=CN(C)C1CO1.O,17 ± 1,60 ± 1
C[C@H](O)N(C)[C@H]1CO1>>CC(=O)N(C)C(C)O,-42 ± 1,64 ± 2
C[C@H](O)N(C)[C@H]1CO1>>C.CN(C=O)C1CO1,-1 ± 1,80 ± 1
C=C1CCPO1.ClC1=COPC1>>CC1(P2CC(Cl)=CO2)CCPO1,-28 ± 1,33 ± 1
C=C1CCPO1.ClC1=COPC1>>ClC1(CC2=CCPO2)COPC1,-26 ± 1,37 ± 1
C=C1CCPO1.ClC1=COPC1>>C[C@]1([C@H]2OPC=C2Cl)CCPO1,-25 ± 1,38 ± 1
C=C1CCPO1.ClC1=COPC1>>C[C@]1([C@@H]2OPC=C2Cl)CCPO1,-25 ± 1,38 ± 1
C=CCC1=C(F)C(Cl)CC1>>C=CCC1=CCC=C1F.Cl,15 ± 1,42 ± 1
C=CCC1=C(F)C(Cl)CC1>>C=CCC1(Cl)CCC=C1F,0 ± 1,45 ± 1
C=CCC1=C(F)C(Cl)CC1>>C[C@H]1C[C@@]12CCC(Cl)=C2F,6 ± 1,65 ± 1
C=CCC1=C(F)C(Cl)CC1>>C#C.C=C1CC[C@H](Cl)[C@H]1F,42 ± 1,76 ± 1
CCC(=O)CC(C)OCCl>>C/C=C/C(=O)CC.OCCl,17 ± 1,64 ± 1
CCC(=O)CC(C)OCCl>>C=CCC(=O)CC.OCCl,21 ± 1,66 ± 1
CCC(=O)CC(C)OCCl>>C=C(O)CC.C=COCCl,39 ± 1,67 ± 1
CCC(=O)CC(C)OCCl>>C/C=C(\O)CC(C)OCCl,12 ± 1,76 ± 1
CCC(=O)CC(C)OCCl>>CC(C)OCCl.CC=C=O,30 ± 1,91 ± 1
CCC(=O)CC(C)OCCl>>CCC(=O)C(Cl)OC(C)C,3 ± 1,102 ± 1
CO[C@H](S)[C@@H](C)ON>>CC(C=S)ON.CO,18 ± 1,41 ± 1